Computed reactions, easiest found (gas phase, electronic energies; reactants and products apart)

**O=C(/C=C(\O)c1ccccc1)CCCl**

| product | barrier (kJ/mol) | reaction energy (kJ/mol) | kind |
|---|---|---|---|
| O=C(/C=C(\O)CCCl)c1ccccc1 | 13 ± 4 | 0 ± 4 | [1,5] hydrogen shift |


**C[C@@H]1OCN[C@](O)(Cl)S1**

| product | barrier (kJ/mol) | reaction energy (kJ/mol) | kind |
|---|---|---|---|
| CC1OCNC(=O)S1.Cl | 53 ± 3 | -24 ± 3 | loss of hydrogen chloride |
| CC(S)OCNC(=O)Cl | 147 ± 3 | -45 ± 3 |  |
| CC(OCN)SC(=O)Cl | 196 ± 3 | -13 ± 3 |  |
| CC(S)OC/N=C(\O)Cl | 207 ± 3 | 37 ± 3 |  |
| CC1OCN=C(Cl)S1.O | 255 ± 3 | 37 ± 3 | loss of water |


**CCCC(=S)SN(C)O**

| product | barrier (kJ/mol) | reaction energy (kJ/mol) | kind |
|---|---|---|---|
| CCCC(=S)S.CN=O | 119 ± 3 | 77 ± 3 |  |
| CCCC(SNC)=S=O | 218 ± 9 | -96 ± 3 |  |
| CCCC(O)=S.CN=S | 239 ± 3 | -18 ± 9 |  |
| C=C.C=C(S)SN(C)O | 253 ± 3 | 161 ± 3 | loss of ethylene |


**O=C(/C=C(/O)c1cccs1)CO**

| product | barrier (kJ/mol) | reaction energy (kJ/mol) | kind |
|---|---|---|---|
| OCC1=CC(O)=C2SC=CC2O1 | 126 ± 4 | 82 ± 4 | ring closure (ring of 6) |
| O=C(/C=C(/O)CO)c1cccs1 | 256 ± 4 | -18 ± 4 | [1,5] hydrogen shift |
| O=C=C/C(O)=C1/SC=CC1CO | 329 ± 4 | 112 ± 4 | [1,5] shift of a group |


**FC1=CNSC1(F)F**

| product | barrier (kJ/mol) | reaction energy (kJ/mol) | kind |
|---|---|---|---|
| FC1=CN[S+](F)[C-]1F | 184 ± 2 | 35 ± 2 | [1,2] shift of a group |
| F.Fc1cnsc1F | 230 ± 3 | -25 ± 2 | loss of hydrogen fluoride |
| FC1=CN=[SH]C1(F)F | 260 ± 2 | 155 ± 2 | [1,2] hydrogen shift |


**CC1(C(N)(O)O)CC1**

| product | barrier (kJ/mol) | reaction energy (kJ/mol) | kind |
|---|---|---|---|
| CC1(C(=O)O)CC1.N | 146 ± 2 | -21 ± 2 | loss of ammonia |
| CC1(C(N)=O)CC1.O | 156 ± 2 | -22 ± 2 | loss of water |
| CC1(C(=N)O)CC1.O | 211 ± 2 | 35 ± 2 | loss of water |
| CC[C@@]1(C)O[C@@]1(N)O | 246 ± 2 | 25 ± 2 |  |
| CC1CC1.NC(=O)O | 308 ± 2 | -27 ± 2 |  |
| CC1CC1.N=C(O)O | 388 ± 2 | 51 ± 2 |  |


**CC(C)=C1C(=O)OC1(C)C**

| product | barrier (kJ/mol) | reaction energy (kJ/mol) | kind |
|---|---|---|---|
| CC(C)=C=C(C)C.O=C=O | 198 ± 2 | 21 ± 2 | retro-[2+2] cycloaddition |
| C=C(C)C1=C(O)OC1(C)C | 213 ± 2 | 120 ± 2 | [1,5] hydrogen shift |


**FC1=CNNC1.NC1CCC=N1**

| product | barrier (kJ/mol) | reaction energy (kJ/mol) | kind |
|---|---|---|---|
| N[C@@H]1CC[C@@H]([C@]2(F)C=NNC2)N1 | 90 ± 4 | -148 ± 4 | addition |
| NC1=NC(C2(F)CNNC2)CC1 | 128 ± 4 | -185 ± 4 | addition |
| NC1=N[C@@H]([C@@H]2NNC[C@H]2F)CC1 | 149 ± 4 | -168 ± 4 | addition |
| N[C@@H]1CCCN1[C@H]1NNC=C1F | 189 ± 4 | -56 ± 4 | addition |